Calculated start, saddle point and product (gas phase, electronic energies; ±3 kJ/mol)

C[C@@H]1[C@H](N)[C@@]1(C)ON → CC(=O)C(C)C(N)N

20
reactant, positions in Å
C -2.051 0.141 -0.983
C -0.719 0.769 -0.673
C 0.598 0.101 -1.004
N 0.633 -1.155 -1.700
C 0.164 0.268 0.432
C -0.201 -0.903 1.292
O 0.780 1.326 1.126
N 2.091 0.903 1.545
H -2.065 -0.932 -0.796
H -2.321 0.302 -2.026
H -2.831 0.581 -0.363
H -0.698 1.845 -0.783
H 1.380 0.783 -1.310
H 1.277 -1.799 -1.261
H -0.272 -1.599 -1.728
H 0.692 -1.270 1.797
H -0.935 -0.612 2.043
H -0.615 -1.719 0.704
H 2.118 1.164 2.526
H 2.716 1.549 1.073

20
transition state, 136 kJ/mol above the reactant
C -2.089 0.148 -0.995
C -0.740 0.747 -0.682
C 0.480 0.033 -1.043
N 0.494 -1.247 -1.546
C -0.049 0.414 0.651
C -0.371 -0.832 1.428
O 0.669 1.322 1.178
N 2.742 0.977 1.012
H -2.156 -0.904 -0.724
H -2.305 0.236 -2.059
H -2.866 0.672 -0.444
H -0.690 1.816 -0.847
H 1.417 0.569 -1.077
H 1.293 -1.808 -1.300
H -0.371 -1.757 -1.536
H 0.542 -1.189 1.906
H -1.097 -0.610 2.210
H -0.770 -1.636 0.813
H 2.751 0.806 2.018
H 2.858 1.989 0.950

20
product, -262 kJ/mol relative to the reactant
C -1.565 0.367 -0.923
C -0.276 0.707 -0.190
C 0.955 0.123 -0.932
N 0.978 -1.321 -0.747
C -0.225 0.242 1.257
C -1.199 -0.806 1.724
O 0.630 0.681 2.003
N 2.229 0.735 -0.581
H -1.673 -0.710 -1.039
H -1.549 0.809 -1.920
H -2.441 0.754 -0.405
H -0.139 1.790 -0.158
H 0.792 0.305 -1.996
H 1.682 -1.708 -1.363
H 1.309 -1.527 0.190
H -0.960 -1.089 2.744
H -2.217 -0.419 1.677
H -1.151 -1.670 1.063
H 2.302 0.795 0.430
H 2.262 1.687 -0.921

Changing bonds at start, saddle and product (Å; atoms numbered as listed): C3–C5 1.51, 1.82, 2.49; O7–N8 1.44, 2.11, 3.04; C3–N8 3.06, 3.20, 1.46


BC/C=C(\C)O/C(C)=C/C → BCCC(C)=O.CC#CC

25
reactant, positions in Å
B -2.391 1.020 2.917
C -2.052 1.638 1.533
C -1.629 0.698 0.450
C -0.594 0.854 -0.373
C 0.366 1.995 -0.449
O -0.411 -0.092 -1.375
C 0.667 -0.949 -1.270
C 0.893 -1.603 -2.590
C 1.345 -1.136 -0.135
C 2.514 -2.051 0.054
H -2.660 -0.137 3.019
H -2.466 1.720 3.878
H -1.407 2.514 1.611
H -3.045 2.062 1.280
H -2.214 -0.206 0.327
H 1.392 1.628 -0.447
H 0.211 2.539 -1.381
H 0.246 2.687 0.381
H -0.011 -2.126 -2.901
H 1.713 -2.313 -2.558
H 1.109 -0.848 -3.345
H 1.018 -0.586 0.739
H 2.301 -2.796 0.821
H 3.393 -1.496 0.385
H 2.783 -2.581 -0.856

25
transition state, 238 kJ/mol above the reactant
B -1.446 0.577 3.165
C -0.929 1.173 1.830
C -1.021 0.326 0.585
C -0.870 0.852 -0.711
C -0.359 2.257 -0.906
O -0.904 0.064 -1.698
C 0.739 -1.160 -1.549
C 0.757 -1.438 -2.984
C 1.051 -1.207 -0.336
C 2.019 -1.815 0.616
H -2.166 -0.374 3.174
H -1.191 1.121 4.195
H 0.052 1.643 1.944
H -1.610 2.044 1.746
H -1.625 -0.574 0.644
H 0.602 2.386 -0.403
H -0.234 2.447 -1.968
H -1.047 2.990 -0.484
H -0.212 -1.815 -3.303
H 1.523 -2.184 -3.201
H 0.966 -0.533 -3.549
H 0.183 -0.437 0.296
H 1.496 -2.451 1.330
H 2.533 -1.042 1.184
H 2.763 -2.417 0.099

25
product, +47 kJ/mol relative to the reactant
B -1.814 0.428 3.154
C -1.452 1.034 1.767
C -1.257 0.046 0.617
C -1.072 0.685 -0.741
C -0.068 1.806 -0.851
O -1.705 0.310 -1.705
C 1.496 -1.218 -1.768
C 0.950 -1.084 -3.117
C 1.945 -1.330 -0.654
C 2.482 -1.471 0.698
H -2.019 -0.739 3.293
H -1.908 1.146 4.100
H -0.583 1.689 1.890
H -2.270 1.735 1.538
H -2.104 -0.635 0.541
H 0.871 1.523 -0.374
H 0.101 2.039 -1.897
H -0.448 2.692 -0.342
H -0.136 -1.161 -3.097
H 1.347 -1.859 -3.769
H 1.208 -0.116 -3.541
H -0.367 -0.561 0.803
H 1.755 -1.942 1.358
H 2.743 -0.500 1.118
H 3.379 -2.086 0.696

Bond lengths, start to saddle to product (Å; atoms in order): O6–C7 1.38, 2.05, 3.55; C9–H22 1.08, 1.32, 2.84; C3–H22 2.96, 1.45, 1.09